Computed barriers for different R in [R]C(O)CC(=O)CCC#N (gas phase, electronic energies; products apart; lowest routes found; from a machine-learned potential, ±4 kJ/mol)

R = acetoxy: CC(=O)OC(O)CC(=O)CCC#N → C=C(O)CCC#N.CC(=O)OC=O

| R | barrier (kJ/mol) | reaction energy (kJ/mol) |
|---|---|---|
| carboxymethyl | 194 | +129 |
| acetoxy | 180 | +120 |
| trimethylsilyl | 185 | +132 |
| H | 177 | +132 |
| cyclopropyl | 154 | +100 |